Isomers by computed energy, kcal/mol (gas phase, no zero-point energy; best shapes found; ±0.6 kcal/mol)

O=C1CCNC1  0.0
CN1CCC1=O  1.2
OC1C=NCC1  6.6
C=NCC(=C)O  21.5
OCC1=NCC1  26.1
CCN1CC1=O  29.6
OC12CCN1C2  39.5

CCC(=N)C(=C=S)C(C)N  0.0
CCC(=N)C#CSC(C)N  13.4
CCC1=NC/1=C/SC(C)N  32.0

CC(=O)/C(CCBr)=N\O  0.0
C=C(O)/C(CCBr)=N\O  10.3
CC(=O)C(CCBr)N=O  16.2

C/N=C(/S)CN(C)C=O  0.0
C/N=C/OC(=S)CNC  22.0
C/N=C/OC1(S)CN1C  35.9
C/[NH+]=C/OC1([S-])CN1C  44.8